Calculated reactions (electronic energies, gas phase; closed-shell steps only; machine-learned potential)

**OC1C=C(S)OC1**

| product | barrier (kcal/mol) | kind |
|---|---|---|
| OCC(O)C=C=S | 43.7 ± 0.5 |  |
| OC1COC(=S)C1 | 50.2 ± 0.5 | [1,3] hydrogen shift |
| O=C(S)[C@@H]1C[C@@H]1O | 52.0 ± 0.5 | [1,3] shift of a group |
| O.Sc1ccco1 | 57.6 ± 0.5 | loss of water |
| C/C(O)=C\C(=O)S | 60.0 ± 0.5 |  |
| C=C(S)OCC=O | 60.4 ± 0.5 |  |
| O.S=C1C=CCO1 | 64.6 ± 0.5 | loss of water |

* * *

**CCN(C)C(=O)C/C=C/S**

| product | barrier (kcal/mol) | kind |
|---|---|---|
| CCN(C)C(=O)CCC=S | 57.7 ± 0.7 | [1,3] hydrogen shift |
| C=C.CNC(=O)C/C=C/S | 84.7 ± 0.7 | loss of ethylene |
| CCN(C)[C@@H]1C=C[C@@H](S)O1 | 86.8 ± 2.1 |  |